Loss of propene, calculated (gas phase, no zero-point energy; products apart; closed-shell steps only)

(barrier, reaction energy; kcal/mol)
C=CCP(C)O → C=CC.C=PO: 50.3 ± 0.4, 27.5 ± 0.4
C=CN(C=O)CCC → C/C=N\C=O.C=CC: 68.1 ± 0.6, 29.7 ± 0.6
C#CCS[SiH2]OC(C)C → C#CCS[SiH2]O.C=CC: 64.9 ± 0.6, 17.8 ± 0.6
C=CCN(CF)NC → C=CC.CN/N=C/F: 58.9 ± 0.7, 10.7 ± 0.6
CCCOCCC → C=CC.CCCO: 73.3 ± 0.3, 16.6 ± 0.3
CCCC(C)C(F)=C(C)C → C/C=C(\F)C(C)C.C=CC: 60.6 ± 0.7, 24.2 ± 0.7
C=CN(C=O)CCC → C/C=N/C=O.C=CC: 65.2 ± 0.6, 28.3 ± 0.6
C=C(C)C(F)CCC → C=CC.CC(C)=CF: 61.9 ± 0.6, 24.6 ± 0.6
C=C1NC=CC1C(C)C → C=CC.Cc1ccc[nH]1: 47.6 ± 0.6, 4.0 ± 0.6
CCC(CCO)C(C)C → C=CC.CCCCCO: 111.7 ± 0.4, 22.3 ± 0.4
CC(C)NC#CF → C=CC.N=C=CF: 44.1 ± 0.5, -0.5 ± 0.5
C=CN(C=O)CCC → C=C/N=C\O.C=CC: 74.3 ± 0.6, 35.7 ± 0.6